Computed activation energies (electronic energies, gas phase; closed-shell steps only; machine-learned potential)

reaction, barrier (eV)
C/N=C(/F)C1CCO1>>C=C/C(F)=N\C.C=O,2.43 ± 0.09
C/N=C(/F)C1CCO1>>C=N/C(F)=C/CCO,3.01 ± 0.02
C[C@@]12C[C@]1(N=O)O2>>C=C(N=O)C(C)=O,0.98 ± 0.09